Isomers, calculated energies in kcal/mol (gas phase, no zero-point energy; best shapes found; from a machine-learned potential, ±0.6 kcal/mol)

isomer,energy
C=CC(C)(Cl)OC=O,0
C=COC(C)(Cl)C=O,16
C=C(Cl)[C@@H]1C[C@H](O)O1,19
C[C@@]12C[C@@H](O[C@@H]1Cl)O2,19
C[C@@]1(Cl)O[C@H]2C[C@@H]1O2,22
C[C@](O)(Cl)[C@@H]1C=CO1,25

isomer,energy
C[C@](Cl)(C=O)[C@H]1CC1=O,0
C[C@@]1(Cl)[C@@H]2C(=O)[C@@H]2[C@@H]1O,7
C[C@](Cl)(C=O)[C@H]1C=C1O,15

isomer,energy
O=C1C[C@@H](Cl)C[C@@H]1CO,0
C[C@@]1(Cl)C[C@@H](C=O)CO1,7
C[C@@]1(Cl)C[C@H](C=O)CO1,8
O=C[C@@H]1COC[C@@H](Cl)C1,12
CC1(Cl)CC(CO)=CO1,16
C=C(Cl)CC(C=O)CO,25
C=C(Cl)C/C(=C/O)CO,32
C=C(Cl)C[C@@H]1CO[C@@H]1O,36

isomer,energy
CC1CCOO1,0
C1CCOOC1,1
C=CCCOO,16

isomer,energy
CCC1=NC(C)[SiH2]C1,0
CCC1=C[SiH2]C(C)N1,2
C/C=C1\C[SiH2]C(C)N1,7
C=C[SiH2]CC(=N)CC,12

isomer,energy
CC(=O)CC1CC(=S)S1,0
C[C@]12C[C@H](C1)SC(=S)O2,9
CC1=CC(SC(=O)S)C1,13
C=C1CC(SC(=O)S)C1,15
CC1=CC(SC(O)=S)C1,18
CC1(OC(=S)S)C=CC1,33

isomer,energy
C/C(=C\F)C(=O)O,0
C/C(=C\O)C(=O)F,0
CC(=C=O)C(O)F,20

isomer,energy
C=COC(C)(O)NC,0
CC1ONC(C)(C)O1,15
C=COC(C)(C)NO,34

isomer,energy
CCC(F)CSB(C)S,0
CC[C@@H](F)[C@H](C)B(S)S,1
CC[C@@H](F)[C@@H](S)B(C)S,17

isomer,energy
CC(=O)/C(CS)=C(/C)O,0
CC(=O)/C(CS)=C(\C)O,9
C=C(O)/C(CS)=C(/C)O,19
C/C(O)=C1\CSC1(C)O,21
C=C(O)[C@@]1([C@H](C)O)CS1,23